Computed reactions, easiest found (gas phase, no zero-point energy; reactants and products apart; closed-shell steps only; from a machine-learned potential)

reaction, barrier, reaction energy (kcal/mol)
CC(NS)SN -> CC=N.NSS | 57 ± 1 | 1 ± 1
CC(NS)SN -> CC(NS)[NH2+][S-] | 58 ± 1 | 11 ± 1
CC(NS)SN -> C/C=N/S.NS | 59 ± 2 | 19 ± 1
CC(NS)SN -> CC(=S)NS.N | 62 ± 1 | -6 ± 1
CC(NS)SN -> CC(=N)SN.S | 75 ± 1 | -3 ± 1
NCOCC1(O)[BH2-][OH+]1 -> NCOCC1=[O+][BH2-]1.O | 38 ± 1 | 16 ± 1
NCOCC1(O)[BH2-][OH+]1 -> C=N.OCC1(O)[BH2-][OH+]1 | 62 ± 1 | 18 ± 1
CC(=S)C1(F)CN=NC1 -> CC(=S)C1(F)CC1.N#N | 49 ± 2 | -29 ± 1
CC(=S)C1(F)CN=NC1 -> CC(=S)C1=CN=NC1.F | 59 ± 1 | 6 ± 1
CC(=S)C1(F)CN=NC1 -> C=NN1CC(F)=C(C)S1 | 60 ± 1 | 21 ± 1
CC(=S)C1(F)CN=NC1 -> C=C(S)C1(F)CN=NC1 | 62 ± 1 | 5 ± 1
CC(=S)C1(F)CN=NC1 -> C[C@@H]([S-])[C@@]1(F)C=[N+]=NC1 | 65 ± 1 | 48 ± 2
CC(=S)C1(F)CN=NC1 -> CC(=S)C1(F)C=[NH+][N-]C1 | 68 ± 1 | 20 ± 1
CC(=S)C1(F)CN=NC1 -> CC(=S)C1(F)C=NN=C1.[H][H] | 74 ± 1 | 41 ± 1
C[C@@H]1OC(=N)C[C@@H](C)O1 -> C=COC(C)CC(N)=O | 53 ± 1 | 1 ± 1
C[C@@H]1OC(=N)C[C@@H](C)O1 -> C=COC(C)CC(=N)O | 58 ± 1 | 13 ± 1
C[C@@H]1OC(=N)C[C@@H](C)O1 -> C[C@H](O)O[C@H](C)CC#N | 61 ± 1 | 1 ± 1
C[C@@H]1OC(=N)C[C@@H](C)O1 -> C=CCC(=N)OC(C)O | 68 ± 1 | 7 ± 1
C[C@@H]1OC(=N)C[C@@H](C)O1 -> C[C@@H]1OC(N)=C[C@@H](C)O1 | 68 ± 1 | 6 ± 1
C[C@@H]1OC(=N)C[C@@H](C)O1 -> CC(=O)OC(C)CC=N | 74 ± 1 | -5 ± 1
C[C@@H]1OC(=N)C[C@@H](C)O1 -> CCCC(=N)OC(C)=O | 93 ± 2 | -10 ± 1
C[C@@H]1OC(=N)C[C@@H](C)O1 -> CC(C)OC(C)OC#N | 105 ± 1 | 18 ± 1
CC#CC(N)O.OC1N[SiH2]1 -> CC#CC(N)O[SiH2]NCO | 12 ± 1 | -75 ± 1
C=C(SN)C(O)N(C)C -> C=C(C=O)SN.CNC | 38 ± 1 | 14 ± 1
C=C(SN)C(O)N(C)C -> C/C(=C/O)SN.C=NC | 59 ± 1 | 15 ± 1
C=C(SN)C(O)N(C)C -> C=CSN.CN(C)C=O | 62 ± 1 | -1 ± 1
C=C(SN)C(O)N(C)C -> CC(=S=N)C(O)N(C)C | 80 ± 2 | 19 ± 1
C=C(SN)C(O)N(C)C -> C=C=CN(C)C.NSO | 81 ± 1 | 40 ± 1
C[C@@H]1N[C@]1(C)N(C)CCN -> C=CC(C)(N)N(C)CCN | 69 ± 1 | -4 ± 1
C[C@@H]1O[C@H](C)C1=O -> CC=C=O.CC=O | 52 ± 2 | 12 ± 1
C[C@@H]1O[C@H](C)C1=O -> C=CC(=O)C(C)O | 64 ± 1 | -8 ± 1
C[C@@H]1O[C@H](C)C1=O -> CC1[C]O1.CC=O | 84 ± 1 | 68 ± 1